Computed reactant, transition state and product (gas phase, electronic energies; ±0.5 kcal/mol)

NC(F)=C=NC=O → N#CC(N)F.[C-]#[O+] (loss of carbon monoxide)

10
reactant, positions in Å
N -0.425 1.686 1.084
C 0.201 0.454 1.069
F 1.236 0.233 1.923
C -0.166 -0.526 0.275
N -0.576 -1.465 -0.416
C 0.013 -1.580 -1.727
O -0.285 -2.462 -2.471
H -0.897 1.882 1.955
H 0.184 2.448 0.831
H 0.745 -0.793 -1.970

10
transition state, 27.0 kcal/mol above the reactant
N -0.334 1.549 0.666
C 0.219 0.266 0.687
F 1.332 0.120 1.478
C -0.631 -0.847 0.682
N -0.988 -1.758 -0.012
C 0.084 -1.333 -1.475
O 0.126 -1.890 -2.472
H -0.560 1.892 1.590
H 0.277 2.206 0.205
H 0.506 -0.327 -0.795

10
product, -35.9 kcal/mol relative to the reactant
N -0.425 1.511 0.753
C 0.274 0.299 0.620
F 1.254 0.102 1.596
C -0.654 -0.844 0.712
N -1.375 -1.745 0.766
C 0.533 -1.438 -2.483
O 0.374 -2.158 -3.335
H -0.918 1.579 1.632
H 0.185 2.306 0.632
H 0.783 0.264 -0.340

Bond lengths, start to saddle to product (Å; atoms in order): N5-C6 1.44, 1.86, 3.78; C6-H10 1.10, 1.29, 2.75; C2-H10 3.33, 1.62, 1.09